Computed reactant, transition state and product (gas phase, no zero-point energy; machine-learned potential, ±0.5 kcal/mol)

NC1(Cl)OCO1 → Cl.N=C1OCO1 (loss of hydrogen chloride)

Start (Å)
N 1.540 -0.537 -0.106
C 0.276 -0.124 0.347
Cl 0.155 -0.156 2.175
O -0.150 1.121 -0.123
C -1.271 0.436 -0.678
O -0.778 -0.829 -0.229
H 2.271 -0.077 0.420
H 1.628 -1.536 0.031
H -2.211 0.710 -0.200
H -1.309 0.506 -1.763

Saddle point (Å), 18.1 kcal/mol above the start
N 1.595 -0.598 0.103
C 0.421 -0.208 -0.296
Cl 0.274 0.313 2.459
O -0.002 1.014 -0.503
C -1.283 0.403 -0.771
O -0.636 -0.899 -0.666
H 1.752 -0.084 1.011
H 1.645 -1.598 0.242
H -1.964 0.553 0.059
H -1.652 0.617 -1.766

Product (Å), -3.4 kcal/mol from the start
N 1.024 -0.736 0.520
C 0.041 -0.380 -0.159
Cl 2.554 1.036 2.714
O -0.581 0.826 -0.194
C -1.469 0.247 -1.159
O -0.763 -0.999 -1.075
H 1.936 0.337 1.811
H 1.279 -1.700 0.345
H -2.489 0.174 -0.794
H -1.382 0.708 -2.138

Bond lengths, start to saddle to product (Å; atoms in order): N1–H7 1.01, 1.06, 1.91; C2–Cl3 1.83, 2.81, 4.07; Cl3–H7 2.75, 2.11, 1.30


C/C=C(/Br)C#CC(C)=O → C=CC(Br)=C=CC(C)=O ([1,5] hydrogen shift)

Start (Å)
C -1.729 2.228 -0.662
C -1.097 2.270 0.688
C -0.254 1.338 1.151
Br 0.489 1.502 2.893
C 0.155 0.185 0.439
C 0.506 -0.804 -0.167
C 0.936 -2.006 -0.864
C 1.770 -2.958 -0.052
O 0.628 -2.202 -2.019
H -1.420 1.350 -1.223
H -1.462 3.121 -1.228
H -2.815 2.222 -0.566
H -1.333 3.103 1.337
H 1.219 -3.259 0.837
H 2.673 -2.450 0.285
H 2.026 -3.825 -0.653

Saddle point (Å), 46.5 kcal/mol above the start
C -1.185 1.609 -0.469
C -0.849 2.018 0.844
C -0.017 1.258 1.651
Br 0.623 1.948 3.284
C 0.529 0.124 1.079
C 0.546 -0.148 -0.184
C 0.417 -1.350 -1.030
C 1.004 -2.617 -0.476
O -0.141 -1.286 -2.106
H 0.120 0.924 -0.773
H -1.490 2.381 -1.164
H -1.676 0.656 -0.624
H -1.040 3.039 1.148
H 0.549 -2.833 0.490
H 2.071 -2.481 -0.305
H 0.834 -3.431 -1.172

Product (Å), 0.0 kcal/mol from the start
C -1.988 1.543 0.308
C -0.971 1.876 1.107
C 0.340 1.221 1.059
Br 1.329 1.235 2.686
C 0.872 0.632 0.022
C 1.371 0.013 -1.023
C 1.101 -1.428 -1.303
C 0.298 -2.201 -0.292
O 1.540 -1.930 -2.314
H 2.000 0.524 -1.740
H -2.926 2.073 0.364
H -1.900 0.745 -0.416
H -1.079 2.659 1.844
H -0.669 -1.725 -0.130
H 0.816 -2.204 0.666
H 0.160 -3.217 -0.644

Bond lengths, start to saddle to product (Å; atoms in order): C1–H10 1.09, 1.50, 4.60; C6–H10 3.08, 1.29, 1.08